Retro-[2+2] cycloaddition, calculated reaction energy and barrier (electronic energies, gas phase; products apart; closed-shell steps only)

(reaction energy, barrier; kcal/mol)
O=C1NCPC12CCO2>>C=C1PCNC1=O.C=O  7.8 ± 0.7  54.0 ± 2.1
C=C1OC(N)(CN)O1>>C=C=O.NCC(N)=O  -9.4 ± 0.6  18.8 ± 0.6
C=N[C@@H]1O/C(=N/C)[C@H]1C>>C=N/C=C/C.CN=C=O  -2.1 ± 0.6  39.9 ± 0.6
C/N=C1/S[C@@H](C)[C@@H]1C>>C/C=C/C.CN=C=S  10.6 ± 0.6  54.0 ± 0.6
O=C1S[C@@H]2OC[C@H]12>>C1=COC1.O=C=S  6.5 ± 0.5  40.2 ± 0.5
CC(Br)(C=O)N1CCC1>>C=C.C=NC(C)(Br)C=O  21.3 ± 0.6  73.4 ± 2.1